Lowest calculated barriers found (electronic energies, gas phase; products apart; closed-shell steps only)

Reactions of CC(F)(CCl)C1(C)CC1
- C=C(CCl)C1(C)CC1.F: barrier 242 ± 3 kJ/mol, ΔE 69 ± 3 kJ/mol
- C/C(=C\Cl)C1(C)CC1.F: barrier 245 ± 3 kJ/mol, ΔE 60 ± 3 kJ/mol
- C=C(CC)C(C)(F)CCl: barrier 330 ± 9 kJ/mol, ΔE -19 ± 3 kJ/mol

---

Reactions of COC(C)(BN)C(N)=O
- COC(C)(BN)C(=N)O: barrier 206 ± 3 kJ/mol, ΔE 63 ± 3 kJ/mol
- CO[C@@]1(C)BN[C@]1(N)O: barrier 246 ± 3 kJ/mol, ΔE 146 ± 3 kJ/mol
- COC(C)(C=O)B(N)N: barrier 247 ± 3 kJ/mol, ΔE -51 ± 3 kJ/mol
- C/C(BN)=C(/N)O.C=O: barrier 284 ± 3 kJ/mol, ΔE 118 ± 3 kJ/mol
- CO[C@@]1(C)B(N)O[C@H]1N: barrier 284 ± 3 kJ/mol, ΔE -14 ± 3 kJ/mol
- C[C@@]1(BN)OC[C@]1(N)O: barrier 348 ± 3 kJ/mol, ΔE 105 ± 3 kJ/mol

---

Reactions of C=C1CCS[C@@H]1[C@H](N)F
- C=C1CCSC1C=N.F: barrier 180 ± 3 kJ/mol, ΔE 72 ± 3 kJ/mol
- C=C1CCS/C1=C/N.F: barrier 193 ± 3 kJ/mol, ΔE 60 ± 3 kJ/mol
- CC1=CSCC1.N=CF: barrier 228 ± 3 kJ/mol, ΔE 75 ± 3 kJ/mol
- C[C@@]12CCS[C@@H]1[C@@H](F)N2: barrier 286 ± 9 kJ/mol, ΔE 16 ± 3 kJ/mol
- C=C1CCS/C1=C\F.N: barrier 297 ± 3 kJ/mol, ΔE 93 ± 3 kJ/mol
- C/C(=C\C(N)F)CC=S: barrier 316 ± 9 kJ/mol, ΔE 79 ± 3 kJ/mol
- C=CC(=C)[C@H](S)[C@H](N)F: barrier 332 ± 3 kJ/mol, ΔE 75 ± 3 kJ/mol